Computed activation energies (gas phase, electronic energies; relative to separate molecules; from a machine-learned potential)

COCC(Cl)[N:1](C)N[SH:2]>>COCC(Cl)[NH+:1](C)N[S-:2]
broken S2-H3; formed N1-H3
Ea = 37 ± 1 kcal/mol

CO[CH2:1][CH:2]([Cl:3])[N:4](C)NS>>CO/[CH:1]=[CH:2]/[NH+:4](C)NS.[Cl-:3]
broken C1-H5, C2-Cl3; formed N4-H5
Ea = 78 ± 1 kcal/mol

C=[C:3]=[C:4]1OCS1.CNC[C:1]1=[N:2]C1>>C=[C:3]1[N:2]2C[C@@:1]2(CNC)[C@@:4]12OCS2
formed C1-C4, N2-C3
Ea = 42 ± 2 kcal/mol